Ring opening, calculated barrier and reaction energy (electronic energies, gas phase; closed-shell steps only; machine-learned potential)

(barrier, reaction energy; kJ/mol)
CC1=CC(CBr)C1>>C=C(C)/C=C\CBr  158 ± 2  -22 ± 2
C[C@H]1SC=C=N[C@@]1(C)N=O>>C/C(=N\[O-])C(C)/[S+]=C\C#N  52 ± 9  -50 ± 9
CCN1C(O)=C1/C(C)=C/N>>CC/N=C([C]O)\C(C)=C\N  60 ± 3  -50 ± 3
C[C@H]1C=C[C@@]1(N)F>>C/C=C\C=C(/N)F  172 ± 2  -38 ± 2
C[C@H]1C=C(Cl)[C@@]1(C)CF>>C/C=C/C(Cl)=C(/C)CF  136 ± 3  -29 ± 3
COC1=C=C(OC)NN=C1>>COC#C/C(=C\N=N)OC  228 ± 3  167 ± 3
CNN1CC(C)C1=N>>CN[N-]CC(C)C#[NH+]  294 ± 9  207 ± 9
OC1NC(Cl)=C1S>>N=C(Cl)/C(S)=C/O  65 ± 2  -94 ± 2